Isomers, calculated energies in kcal/mol (electronic energies, gas phase; best shapes found; from a machine-learned potential, ±0.5 kcal/mol)

isomer,energy
CSC(=O)C(C)(C)C(O)S,0
CO[C@H](SC)[C@@]1(C)S[C@H]1O,29
CO/C(SC)=C(/C)C(O)S,32

isomer,energy
C=C/C=C/N,0
C=CC1CN1,19
C=C=CCN,20
C=C1CC1N,26
C=C=[C-]C[NH3+],77